Loss of ketene: 8 computed examples (gas phase, electronic energies; products apart; closed-shell steps only; from a machine-learned potential, ±0.5 kcal/mol)

reaction energy in kcal/mol
CC(=O)NCCOS(C)(=O)=O>>C=C=O.CS(=O)(=O)OCCN  44
C=CO/C(C=C)=C(\C)Cl>>C=C=O.CC=C=C(C)Cl  20
CC(=O)OC(=O)C(C)O>>C=C=O.CC(O)C(=O)O  25
C=NC(N)CCC(=C)O>>C=C=O.C=NC(N)CC  19
C=C(O)C#N>>C=C=O.[C-]#[NH+]  32
[BH3-]N=C=[NH+]C(C)=O>>C=C=O.[BH3-]NC#[NH+]  47
C=C(OCC)OCOC>>C=C=O.CCOCOC  9
C=C(O)C(O)/C=N/C>>C=C=O.CN/C=C/O  27